Calculated relative energies of isomers, kcal/mol (gas phase, no zero-point energy; best shapes found; machine-learned potential)

| isomer | energy |
|---|---|
| C=NC(N)CC(=C)OP | 0.0 |
| C=C(/C=C/N(C)N)OP | 18.6 ± 0.6 |
| C=C(/C=C\NNC)OP | 19.9 ± 0.6 |
| C=C(CC1NN1C)OP | 28.8 ± 0.6 |
| C/C(CC1NN1C)=[O+]\[PH-] | 53.9 ± 0.6 |

| isomer | energy |
|---|---|
| CCO[C@@H]1C[Si@](C)(Br)N2NP12 | 0.0 |
| CCO[C@@]1(Br)C[Si@H](C)N2NP21 | 33.4 ± 0.8 |
| CCOC1=[P+](Br)N(N)[Si-](C)C1 | 58.1 ± 0.8 |

| isomer | energy |
|---|---|
| CC(=C=S)C=C=O | 0.0 |
| CC1=C[C]OC1=S | 28.5 ± 2.1 |
| CC1=C=COC1=S | 37.5 ± 2.1 |

| isomer | energy |
|---|---|
| NS(=O)(=O)CC1CC1 | 0.0 |
| N=S(=O)(O)CC1CC1 | 25.7 ± 0.6 |
| NS(=O)(O)=CC1CC1 | 49.2 ± 0.6 |

| isomer | energy |
|---|---|
| CCC(C=S)O[SiH](C)C | 0.0 |
| CC[SiH2]OC(C=S)CC | 15.6 ± 0.6 |
| CC[C@@H]1OC[Si@@H](C)[C@H]1S | 23.9 ± 0.6 |
| CC/C(=C\S)OC[SiH2]C | 44.0 ± 0.6 |
| CCC(C=S)OC[SiH2]C | 48.2 ± 0.6 |

| isomer | energy |
|---|---|
| N/N=C\C#C/C=C\C=O | 0.0 |
| N/N=C\C=C=CC=C=O | 5.8 ± 0.6 |
| N/N=C\C1=C=CC=CO1 | 16.9 ± 0.7 |

| isomer | energy |
|---|---|
| CC1=NC(OC=O)=NCC1 | 0.0 |
| CC1C=CN=C(OC=O)N1 | 1.9 ± 0.7 |
| CC1CC=NC(OC=O)=N1 | 4.2 ± 0.7 |
| C[C@@H]1C[C@H](OC=O)N=C=N1 | 37.5 ± 0.7 |
| C[C@@H]1C[C@@H](OC=O)N=C=N1 | 38.3 ± 0.7 |

| isomer | energy |
|---|---|
| CN/N=C1\C=C[C@@H](C)[C@H](F)O1 | 0.0 |
| C/N=N/C1=CC[C@@H](C)[C@H](F)O1 | 0.2 ± 0.8 |
| CN\N=C(O)/C=C\C(C)=C\F | 13.4 ± 0.8 |
| C[N-]/[NH+]=C1\C=C[C@@H](C)[C@H](F)O1 | 21.6 ± 0.8 |

| isomer | energy |
|---|---|
| C1=COPO1 | 0.0 |
| C1=[O+][P-]OC1 | 30.9 ± 2.0 |
| [C]1COPO1 | 41.2 ± 0.4 |

| isomer | energy |
|---|---|
| O[C@@]1(Cl)CC=CN[C@@]1(Cl)CBr | 0.0 |
| C/C=C\NC(Cl)(CBr)C(=O)Cl | 12.3 ± 0.8 |
| C=CCNC(Cl)(CBr)C(=O)Cl | 13.8 ± 0.8 |
| [O-][C@@]1(Cl)CCC=[NH+][C@@]1(Cl)CBr | 29.0 ± 0.8 |
| O[C@@]1(Cl)CC=C[NH2+][C@@]1(Cl)[CH-]Br | 72.3 ± 0.8 |